Computed barriers for different R in [R]C1=CC(=O)C=CC1=O with methyl azide ([3+2] cycloaddition) (gas phase, electronic energies; relative to separate molecules; lowest routes found; ±4 kJ/mol)

R = methoxymethyl: CN=[N+]=[N-].COCC1=CC(=O)C=CC1=O → COCC1=CC(=O)[C@H]2[C@H](N=NN2C)C1=O

barrier, kJ/mol
CN=[N+]=[N-].N#CC1=CC(=O)C=CC1=O → CN1N=N[C@H]2C(=O)C(C#N)=CC(=O)[C@H]21: 60
CN=[N+]=[N-].CS(=O)C1=CC(=O)C=CC1=O → CN1N=NC2C(=O)C(S(C)=O)=CC(=O)C21: 56
CN=[N+]=[N-].O=C1C=CC(=O)C=C1 → CN1N=N[C@H]2C(=O)C=CC(=O)[C@H]21: 65
CN=[N+]=[N-].COCC1=CC(=O)C=CC1=O → COCC1=CC(=O)[C@H]2[C@H](N=NN2C)C1=O: 68
CN=[N+]=[N-].COC1=CC(=O)C=CC1=O → COC1=CC(=O)[C@H]2[C@H](N=NN2C)C1=O: 74